Isomers by computed energy, kcal/mol (gas phase, no zero-point energy; best shapes found; ±0.6 kcal/mol)

isomer,energy
OC[S+]1C[BH-]1Cl,0.0
OCSBCCl,8.2
OC[S+]1[BH2-]C1Cl,34.0
ClC1[BH2-]SC[OH+]1,52.7

isomer,energy
CNC1CCP(Cl)CS1,0.0
C/N=C/CCP(Cl)CS,15.1
CNCCCP(Cl)C=S,23.6
C[NH+]1CP(Cl)CCC1[S-],25.0
C[NH2+][C-]1CCP(Cl)CS1,57.7

isomer,energy
CS[C@@]1(C)SCC[C@H]1N,0.0
CS[C@@H]1C[C@H](S)C[C@@H]1N,3.8
C=C(SC)C(N)CCS,16.5
CS[C@@]1(C)N[C@@H]1CCS,26.1

isomer,energy
C=C/C(C)=C\C(=C)Br,0.0
CC1=CC/C1=C(\C)Br,4.3
CC#C/C(C)=C\CBr,7.5
C=CC(C)=C=C(C)Br,10.4
CC/C=C(/C)C#CBr,19.1